Isomers by computed energy, kcal/mol (gas phase, no zero-point energy; best shapes found; from a machine-learned potential, ±0.6 kcal/mol)

isomer,energy
OCCC1OCB(O)O1,0.0
OC/C=C/OCB(O)O,8.3
OB(O)COC1CCO1,13.1
OB(O)CO[C@H]1C[C@@H]1O,20.5
OB(O)COCC1CO1,22.1
OCC1[CH-][OH+]CB(O)O1,77.8

isomer,energy
CP(C)/C=C\OCc1cccs1,0.0
C=C1SC=C[C@H]1[C@H](C=O)P(C)C,0.9
CP(C)/C=C\OCc1cc[c-][sH+]1,83.1